Calculated relative energies of isomers, kJ/mol (gas phase, no zero-point energy; best shapes found)

isomer,energy
C=C1C=C/C(=N/S)C=CC1,0
C[C@]12C=C[C@@]1(N=S)C=CC2,138 ± 9
C[C@]12C=C[C@@H]3[C@H](C1)[C@@]32N=S,157 ± 9

isomer,energy
CCC(C=O)SC,0
C/C=C(/CO)SC,43 ± 2
C/C=C(\CO)SC,51 ± 2
CCC(=S)COC,75 ± 2
CCC1(SC)CO1,87 ± 2

isomer,energy
CP1NSNCCC1O,0
CP(N)C(O)C/C=N/S,21 ± 9
CP(N)C(O)CCN=S,90 ± 9

isomer,energy
C[C@H]1C[C@H](Cl)C=N1,0
C=CC(Cl)/N=C/C,76 ± 2
C=CNC(Cl)C=C,95 ± 2
C=CN1[C@@H](C)[C@H]1Cl,144 ± 2
C=CN1[C@H](C)[C@H]1Cl,148 ± 2

isomer,energy
CC(C)C(O)(O)C(=O)Cl,0
CC(C)[C@]1(O)O[C@]1(O)Cl,91 ± 3
CC(C)[C@]1(O)O[C@@]1(O)Cl,93 ± 3

isomer,energy
C#CC(=S)CC(=O)CO,0
C#CC1CC(=O)COS1,16 ± 3
O=C1CC=C=CSOC1,24 ± 3
C#CC1C=C(O)COS1,54 ± 3
C#CC1CC(O)=COS1,58 ± 3
C1=CC2C=C(COS2)O1,93 ± 3
C#C/C=C/C(=O)COS,94 ± 3
C=C1COSC=C=CO1,108 ± 3
C1=C2[C@H]3C[C@@]2(COS3)O1,226 ± 3